Reactions found by calculation (electronic energies, gas phase; relative to separate molecules; products apart, ions in contact; closed-shell steps only; machine-learned potential)

O=C(O)[CH2:2][NH:1][O:3]c1cccc[cH:4]1>>C1=CC(=[O:3])[CH2:4]C=C1.O=C(O)[CH:2]=[NH:1]
broken N1-O3, C2-H5; formed C4-H5
barrier 39.0 ± 0.9 kcal/mol, energy change -1.6 ± 0.8 kcal/mol

O=[C:3](O)[CH2:2][NH:1][O:4]c1ccccc1>>O=[C:3](O)[O:4]c1ccccc1.[NH:1]=[CH2:2]
broken N1-O4, C2-C3; formed C3-O4
barrier 62.5 ± 0.8 kcal/mol, energy change -17.4 ± 0.8 kcal/mol

O=[C:3]([CH2:2][NH:1]Oc1ccccc1)[OH:4]>>[O+]#[C-:3].[OH2:4].c1ccc(O[N:1]=[CH2:2])cc1
broken N1-H5, C2-C3, C3-O4; formed O4-H5
barrier 69.8 ± 0.8 kcal/mol, energy change +26.8 ± 0.8 kcal/mol

O=[C:2]([CH2:1]NOc1ccccc1)[OH:3]>>O=[C:2]=[CH:1]NOc1ccccc1.[OH2:3]
broken C1-H4, C2-O3; formed O3-H4
barrier 80.7 ± 0.8 kcal/mol, energy change +42.4 ± 0.8 kcal/mol

O=[C:2]([CH2:1]NOc1ccccc1)[OH:3]>>O=[C:2]=[O:3].c1ccc(ON[CH3:1])cc1
broken C1-C2, O3-H4; formed C1-H4
barrier 80.9 ± 0.8 kcal/mol, energy change -5.0 ± 0.8 kcal/mol

* * *

CO[C@@H:1]1N2CC[C@@H](OC2)[C@H:2]1[SH:3]>>CO[CH2:1]N1CCC([CH:2]=[S:3])OC1
broken C1-C2, S3-H4; formed C1-H4
barrier 77.1 ± 0.8 kcal/mol, energy change +20.6 ± 0.8 kcal/mol

CO[C@H]1[C@H](S)[C@H:1]2[CH2:2]CN1C[O:3]2>>CO[C@H]1[C@H](S)[CH:1]=[CH:2]CN1C[OH:3]
broken C1-O3, C2-H4; formed O3-H4
barrier 79.2 ± 0.8 kcal/mol, energy change +7.4 ± 0.8 kcal/mol

CO[C@@H]1N2CO[C@@H:2]([C@H:1]1S)[CH2:3]C2>>COC1N(C[CH3:3])CO[CH:2]=[C:1]1S
broken C1-H4, C2-C3; formed C3-H4
barrier 109.8 ± 0.8 kcal/mol, energy change +13.5 ± 0.8 kcal/mol

* * *

COC(=O)[CH2:2]Cl.N=CC(O)[N:1]=S>>COC(=O)[CH:2](Cl)[NH+:1]([S-])C(O)C=N
broken C2-H3; formed N1-C2, N1-H3
barrier 24.6 ± 2.2 kcal/mol, energy change -17.7 ± 2.2 kcal/mol

CO[C:3](CCl)=[O:4].O[CH:2](C=[NH:1])N=S>>CO[C:3](CCl)([NH:1]/C=[C:2](/O)N=S)[OH:4]
broken C2-H5; formed N1-C3, H5-O4
barrier 27.6 ± 2.2 kcal/mol, energy change -20.0 ± 2.2 kcal/mol

* * *

CN[C:1](C)([OH:2])[N:3](C)C=[S:4]>>C/[N:3]=C/[SH:4].CN[C:1](C)=[O:2]
broken C1-N3, O2-H5; formed S4-H5
barrier 14.4 ± 0.6 kcal/mol, energy change +6.6 ± 0.6 kcal/mol

CN[C:1](C)([OH:2])[N:3](C)C=S>>CN[C:1](C)=[O:2].C[NH:3]C=S
broken C1-N3, O2-H4; formed N3-H4
barrier 32.0 ± 0.6 kcal/mol, energy change -5.2 ± 0.6 kcal/mol

CN(C=S)[C:2](C)([NH:1]C)[OH:3]>>CN(C=S)/[C:2](C)=[N:1]\C.[OH2:3]
broken N1-H4, C2-O3; formed O3-H4
barrier 51.9 ± 0.6 kcal/mol, energy change +12.5 ± 0.6 kcal/mol

CN(C=S)[C:2](C)([NH:1]C)[OH:3]>>CN(C=S)/[C:2](C)=[N:1]/C.[OH2:3]
broken N1-H4, C2-O3; formed O3-H4
barrier 54.2 ± 0.6 kcal/mol, energy change +11.0 ± 0.6 kcal/mol

* * *

CS(=O)(=O)[O:2][CH3:1].C[NH:3]C>>CS(=O)([O-])=[O:2].C[NH+:3](C)[CH3:1]
broken C1-O2; formed C1-N3
barrier 48.8 ± 0.6 kcal/mol, energy change -27.9 ± 0.6 kcal/mol

CO[S:1](C)(=O)=[O:2].C[NH:3]C>>CO[S:1](C)(=O)([OH:2])[N:3](C)C
broken N3-H4; formed S1-N3, O2-H4
barrier 51.6 ± 0.6 kcal/mol, energy change +46.6 ± 0.6 kcal/mol

CS(=O)(=O)[O:2][CH3:1].C[NH:4][CH3:3]>>CS(=O)(=O)[OH:2].C[N:4]=[CH2:3].[CH4:1]
broken C1-O2, C3-H5, N4-H6; formed C1-H5, O2-H6
barrier 67.2 ± 0.6 kcal/mol, energy change +4.2 ± 0.6 kcal/mol